Addition: 25 computed examples (gas phase, electronic energies; relative to separate molecules; closed-shell steps only; machine-learned potential)

barrier in kJ/mol
ClCNCCBr.O=C=C1SC1Br → [O-]/C(=C1\SC1Br)[NH+](CCl)CCBr: -26 ± 4
C=C=CC(C)=S.CC1(F)N=C1N → C=C(/C=C(/C)S)N1C(=N)C1(C)F: 68 ± 4
C/C=C\NBO.C[C@@H]1C2=C[C@H]21 → CC1=C2[C@H]1[C@@H]2[C@H](C)CNBO: 74 ± 3
C/C=C(/N)N=O.FC/C=N/C=S → CC/C(N)=[N+](/[O-])C(CF)N=C=S: 89 ± 4
ClCNCCBr.O=C=C1SC1Br → O=C([C@@H]1S[C@H]1Br)N(CCl)CCBr: 92 ± 4
C=C1CC1NO.N#CC(O)=S → N#CC(=O)SC[C@@H]1C[C@@H]1NO: 97 ± 3
C#CCC=O.C=C=NC[SiH3] → C#C/C=C\O/C(C)=N\C[SiH3]: 101 ± 3
C=C(S)CO.COC(=O)CBr → COC(O)(CBr)CC(=S)CO: 105 ± 3
C1=C[C@@H]2S[C@@H]2N1.Cl/N=C\C1OO1 → ClN[C@H](C1OO1)[C@@H]1C=N[C@H]2S[C@@H]12: 123 ± 4
C=C(F)C(=C)Br.S[C@@]12C[C@@H]1S2 → C/C(F)=C(/Br)CS[C@@]12C[C@@H]1S2: 132 ± 3
C=C/C(C)=N/N.C=CC1=CB1 → C=CC1=CB1C/C=C(/C)NN: 139 ± 3
CO/C=C\OO.CSCCC=O → COCC(OO)O/C=C/CSC: 140 ± 4
C=CSN1CO1.CC(C)=NC=N → CC(C)(CCSN1CO1)N=C=N: 153 ± 4
FCC1(P)CS1.NCC(F)C=O → NC[C@@H](F)[C@H](O)P[C@@]1(CF)CS1: 157 ± 4
C#CCCNC.O=c1ooc(S)c1Cl → C#CCCN(C)[C@@]1(S)OOC(=O)[C@@H]1Cl: 162 ± 4
C=C=C1BNC1.Fn1occso1 → C#C[C@@]1([C@@H]2CSON(F)O2)BNC1: 173 ± 4
C=NC1CN1.CPN(O)C=O → C=N[C@@H]1CN1[C@H](O)N(O)PC: 188 ± 3
CC(C)/N=C/S.CCCC#CBr → CCC/C(=C\Br)S/C=N/C(C)C: 188 ± 9
C=CC(N)OCl.CC(O)CNN → C[C@@H](O)CNNCC[C@@H](N)OCl: 197 ± 4
CC1(N)CC2=C1OO2.CSC(=N)ON → CS[C@@](N)(N[C@@]1(C)CC2=C1OO2)ON: 199 ± 4
C=COC(=O)F.CO[Si]1(O)CC1 → CO[Si]1(OC(C)OC(=O)F)CC1: 199 ± 4
NCC1=CC1.NCCSC=S → NCCSCSNCC1=CC1: 228 ± 3
C=NC=C=NC.CN(N)C[SiH3] → C=N/C=C(/NC)[SiH2]CN(C)N: 228 ± 3
C=C1CC1CP.O=C1OCCO1 → OC1(CC2=C(CP)C2)OCCO1: 229 ± 4
C=C(F)C(=C)Br.S[C@@]12C[C@@H]1S2 → C/C(F)=C(/Br)C[C@@H]1[C@@H]2S[C@]12S: 238 ± 3